Isomers, calculated energies in kJ/mol (gas phase, electronic energies; best shapes found; machine-learned potential, ±3 kJ/mol)

isomer,energy
NC(=O)C1=NCOCO1,0
N=C(O)C1=NCOCO1,54
N/C(O)=C1/N=COCO1,76